Isomers, calculated energies in kcal/mol (gas phase, no zero-point energy; best shapes found)

isomer,energy
C=C([SiH3])CC(Br)C(C)=O,0.0
C/C([SiH3])=C/C(Br)=C(\C)O,3.8 ± 0.6
C=C([SiH3])/C=C(\Br)C(C)O,13.0 ± 0.6
C[C@@H](O)[C@]1(Br)C=C([SiH3])C1,15.2 ± 0.6
C=C=C([SiH3])[C@@H](Br)[C@H](C)O,21.2 ± 0.6
C/C([SiH3])=C\[C@@]1(Br)C[C@H]1O,23.4 ± 0.6

---

isomer,energy
CC1=C(N)CC[SiH]1C#CF,0.0
C[C@@H]1CC(=N)C[Si@H]1C#CF,5.2 ± 0.7
C[C@@]12C[C@]1(N)C[Si@H]2C#CF,30.6 ± 0.7
C[Si@@H](C#CF)[C@]1(C)CC1=N,34.4 ± 0.7

---

isomer,energy
C/C=C/N1C=CNC=C1,0.0
C1=CNC(C2CC2)C=N1,0.3 ± 0.7
C1=CN(C2CC2)C=CN1,10.1 ± 0.7
C1=NCC=[N+](C2CC2)[CH-]1,23.2 ± 0.7

---

isomer,energy
C/C(CO)=[O+]\c1ccccc1,0.0
CC(C=[OH+])Oc1ccccc1,8.6 ± 0.5
C/C(=C\[OH2+])Oc1ccccc1,28.2 ± 0.5

---

isomer,energy
C=NNC(C)(N)N(C)O,0.0
C/N=N/C(C)(N)N(C)O,0.0
C/N=N/C(C)(N)ONC,3.8 ± 0.6
C/[NH+]=N/C(C)(N)N(C)[O-],34.9 ± 2.1

---

isomer,energy
CC1=C(C(C)(C)N)CCN1,0.0
CC1=[NH+][CH-]CC1C(C)(C)N,32.3 ± 0.7
C=[NH+][C-](C)C(=C)C(C)(C)N,35.2 ± 0.7